Easiest calculated reactions found for C#CC=C, by partner (gas phase, electronic energies; relative to separate molecules; closed-shell steps only; from a machine-learned potential)

barrier and reaction energy in kcal/mol
1-methoxybutadiene → C#C[C@@H]1CCC=C[C@H]1OC   20.3 ± 0.4   -38.1 ± 0.4
methyl azide → C#CC1CN=NN1C   17.9 ± 0.6   -24.6 ± 0.6
hydrazine → C#CCCNN   41.6 ± 0.4   -19.0 ± 0.4
ethanol → C=C/C=C/OCC   49.6 ± 0.3   -32.9 ± 0.3
hydrogen sulfide → C=C=CCS   40.2 ± 0.4   -20.3 ± 0.3
furan → C=CC1=C[C@@H]2C=C[C@H]1O2   27.5 ± 0.4   -14.9 ± 0.4
hydrogen chloride → C=C=CCCl   34.4 ± 0.4   -17.2 ± 0.3
ammonia → [CH-]=C([NH3+])C=C   39.9 ± 0.3   37.3 ± 0.3
pyridine → C#C[C@@H]1C[C@H]2C=C[C@@H]1N=C2   30.8 ± 0.7   -2.6 ± 0.7